Calculated relative energies of isomers, eV (gas phase, electronic energies; best shapes found; from a machine-learned potential, ±0.02 eV)

| isomer | energy |
|---|---|
| C[SiH2]N(N)C=O | 0.00 |
| C[SiH2]O/C=N/N | 0.13 |
| C[SiH2]O/[C-]=N/[NH3+] | 2.29 |

| isomer | energy |
|---|---|
| BrC1=NCCC1 | 0.00 |
| BrC1C=NCC1 | 0.06 |
| C=N/C(Br)=C/C | 0.99 |
| C=CC(Br)N=C | 0.99 |

| isomer | energy |
|---|---|
| S=C=CC[C@]12C[C@H]1OC=N2 | 0.00 |
| SC#CCC1=NCOC=C1 | 0.22 |
| C=C/C(CC#CS)=N\C=O | 0.34 |
| SC#CC[C@]12C[C@H]1OC=N2 | 0.54 |
| [S-]C#CC[C@]12C[C@H]1OC=[NH+]2 | 1.65 |

| isomer | energy |
|---|---|
| CC1(O)CCSC1 | 0.00 |
| CCSCC(C)=O | 0.29 |
| C=C(O)CSCC | 0.73 |

| isomer | energy |
|---|---|
| C=CC(=O)[BH2-][S+]1CNC1S | 0.00 |
| S=C[NH2+]CS[BH2-]C1=CCO1 | 1.10 |
| SC1NC[S+]1[BH2-]C1=CCO1 | 1.12 |

| isomer | energy |
|---|---|
| F/C(Cl)=C\C=C/Cl | 0.00 |
| FC(/C=C\Cl)=C\Cl | 0.16 |
| FC1=C[C@H](Cl)[C@@H]1Cl | 0.42 |